Computed reactions, easiest found (electronic energies, gas phase; relative to separate molecules; products apart, ions in contact; machine-learned potential)

# ClC1=CSCC1.SC1=CSC1

| product | barrier (eV) | reaction energy (eV) | kind |
|---|---|---|---|
| S=C1CS[C@H]1[C@@H]1SCC[C@H]1Cl | 0.71 ± 0.03 | -1.33 ± 0.03 | addition |
| S=C1CS[C@H]1[C@@]1(Cl)CCSC1 | 0.96 ± 0.03 | -1.35 ± 0.03 | addition |
| ClC1C=[S+]CC1.[S-]C1=CSC1 | 1.30 ± 0.09 | 1.10 ± 0.09 | hydrogen transfer between molecules |

# C=N[C@](Br)(C(N)N)[C@@H](O)OC

| product | barrier (eV) | reaction energy (eV) | kind |
|---|---|---|---|
| C/N=C(\Br)C(O)OC.N=CN | 1.90 ± 0.04 | 0.45 ± 0.03 |  |
| C/N=C(\Br)C(N)N.COC=O | 1.93 ± 0.03 | -0.05 ± 0.03 |  |
| C/N=C(/Br)C(O)OC.N=CN | 2.15 ± 0.03 | 0.76 ± 0.03 |  |
| C=NC(Br)(C=O)C(N)N.CO | 2.29 ± 0.03 | 0.75 ± 0.03 | loss of methanol |
| C=N[C@](Br)(C=N)[C@@H](O)OC.N | 2.51 ± 0.03 | 0.83 ± 0.03 | loss of ammonia |
| C=[NH+][C-](Br)C(O)OC.N=CN | 2.57 ± 0.03 | 2.11 ± 0.03 |  |

# CN1CC=CC1.O=[S+]/C=C1C=C/1[O-]

| product | barrier (eV) | reaction energy (eV) | kind |
|---|---|---|---|
| C[N+]1=CC=CC1.[O-]C1=CC/1=C/SO | 0.87 ± 0.05 | 0.01 ± 0.04 | hydrogen transfer between molecules |
| CN1CC=CC1OS/C=C1C=C/1O | 1.23 ± 0.04 | -0.12 ± 0.04 | addition |

# CC(N)(Br)CCCO

| product | barrier (eV) | reaction energy (eV) | kind |
|---|---|---|---|
| Br.C/C(N)=C/CCO | 0.71 ± 0.03 | 0.92 ± 0.03 | loss of hydrogen bromide |
| CC(=[NH2+])CCCO.[Br-] | 0.94 ± 0.03 | 0.40 ± 0.03 | dissociation |
| C/C(Br)=C\CCO.N | 3.69 ± 0.02 | 1.07 ± 0.02 | loss of ammonia |
| C=O.CCC(C)(N)Br | 4.15 ± 0.02 | 0.87 ± 0.02 | loss of formaldehyde |
| C[C@H](Br)[C@H](N)CCO | 5.60 ± 0.03 | 0.33 ± 0.02 |  |